Isomers, calculated energies in kJ/mol (gas phase, electronic energies; best shapes found; ±3 kJ/mol)

| isomer | energy |
|---|---|
| CC(C)N1[C][C@H](O)C[C@@H]1O | 0 |
| CC(C)[N+](=C=C[O-])C(C)O | 35 |
| CC(C)N(C#CO)C(C)O | 72 |